Calculated reactions (gas phase, no zero-point energy; relative to separate molecules; closed-shell steps only; machine-learned potential)

BO/C=C(\Cl)CC

| product | barrier (kJ/mol) | kind |
|---|---|---|
| CC/C=C/OBCl | 241 ± 2 |  |
| BOC=C=CC.Cl | 324 ± 2 | loss of hydrogen chloride |
| BO/C(Cl)=C/CC | 421 ± 2 |  |

CC1=N[C]OC1.SC1=CCNC1

| product | barrier (kJ/mol) | kind |
|---|---|---|
| CC1=NC(SC2=CCNC2)OC1 | 0 ± 4 | addition |
| CC1=N[C@@]2(OC1)[C@H]1CNC[C@]12S | 7 ± 4 | [2+1] cycloaddition |

C=CCC(C)(C)OCC

| product | barrier (kJ/mol) | kind |
|---|---|---|
| C=C(C)OCC.C=CC | 257 ± 2 | loss of propene |
| C=CCC(=C)C.CCO | 275 ± 2 | loss of ethanol |
| C=CCC(C)C.CC=O | 374 ± 9 | loss of acetaldehyde |
| CCOC1(C)CCCC1 | 456 ± 2 |  |

CC1=C=CCC(S)C1

| product | barrier (kJ/mol) | kind |
|---|---|---|
| C=CC#CC.C=CS | 190 ± 2 | retro-[4+2] cycloaddition |
| CC1=C[C@@H]2C[C@H](C1)S2 | 242 ± 2 |  |
| CC1=C=CC=CC1.S | 269 ± 3 | loss of hydrogen sulfide |
| C#CC[C@@H]1C[C@@H](C)S1 | 288 ± 2 |  |
| CC(C)=C=CCC=S | 301 ± 2 |  |
| CC=C=C(C)CC=S | 308 ± 2 |  |

CC1NSCO1.CNSC=C=O

| product | barrier (kJ/mol) | kind |
|---|---|---|
| CNS[C@@H]1C(=O)NSCO[C@H]1C | 163 ± 4 |  |
| CNS[C@@H](C=O)[C@H]1O[C@H](C)NS1 | 222 ± 4 | addition |

CC(N)(CN)CON

| product | barrier (kJ/mol) | kind |
|---|---|---|
| C=C(CN)CON.N | 299 ± 2 | loss of ammonia |
| C/C(=C\N)CON.N | 326 ± 2 | loss of ammonia |
| CC(N)(CCN)ON | 353 ± 2 |  |
| C=N.CC(N)CON | 430 ± 2 |  |